Calculated reactions, lowest barriers found (electronic energies, gas phase; relative to separate molecules; from a machine-learned potential, ±1 kcal/mol)

From C/N=C/c1ccc(Cl)cc1.C=COC
  C=NC(CCOC)c1ccc(Cl)cc1   barrier 36 kcal/mol, reaction energy -16 kcal/mol  (addition)
  C=C(OC)[C@@]1(/C=N/C)C=C[C@H](Cl)C=C1   barrier 70 kcal/mol, reaction energy 14 kcal/mol  (addition)